Computed activation energies (gas phase, electronic energies; relative to separate molecules; closed-shell steps only)

{"reactant": "C=C(Cl)/C=C(/C)Br", "reactions_kcal_mol": [{"product": "CC1(Br)C=C(Cl)C1", "barrier": 47.1, "error": 0.5, "type": "ring closure (ring of 4)"}, {"product": "C=C=CC(C)(Cl)Br", "barrier": 63.2, "error": 0.5, "type": "[1,3] shift of a group"}, {"product": "C#C/C=C(/C)Br.Cl", "barrier": 65.4, "error": 0.5, "type": "loss of hydrogen chloride"}, {"product": "C=C=CC(=C)Br.Cl", "barrier": 65.5, "error": 0.5, "type": "loss of hydrogen chloride"}, {"product": "Br.C=C=CC(=C)Cl", "barrier": 68.9, "error": 0.5, "type": "loss of hydrogen bromide"}, {"product": "C=C(Br)/C=C(\\C)Cl", "barrier": 69.2, "error": 0.5, "type": "[1,5] hydrogen shift"}]}

---

{"reactant": "CCC1(CP)CCS1", "reactions_kcal_mol": [{"product": "C/C=C(\\CP)CCS", "barrier": 50.9, "error": 2.1}, {"product": "C/C=C(/CP)CCS", "barrier": 54.1, "error": 2.1}, {"product": "CC/C(=C\\P)CCS", "barrier": 55.6, "error": 2.1}, {"product": "C=C(CC)CP.C=S", "barrier": 57.6, "error": 2.1, "type": "retro-[2+2] cycloaddition"}, {"product": "C=C.CCC(=S)CP", "barrier": 62.0, "error": 2.1, "type": "retro-[2+2] cycloaddition"}, {"product": "C=CC(S)(CC)CP", "barrier": 64.3, "error": 2.1}]}

---

{"reactant": "COCCC(=O)CCl", "reactions_kcal_mol": [{"product": "C=CC(=O)CCl.CO", "barrier": 54.7, "error": 0.6, "type": "loss of methanol"}, {"product": "COCC/C(O)=C\\Cl", "barrier": 66.9, "error": 0.6, "type": "[1,3] hydrogen shift"}, {"product": "COC/C=C(/O)CCl", "barrier": 69.5, "error": 0.6, "type": "[1,3] hydrogen shift"}, {"product": "C[O+]1CCC(=O)C1.[Cl-]", "barrier": 72.6, "error": 0.6, "type": "loss of chloride"}, {"product": "COC/C=C(\\O)CCl", "barrier": 74.3, "error": 0.6, "type": "[1,3] hydrogen shift"}, {"product": "CCOC.O=C=CCl", "barrier": 90.1, "error": 0.6}, {"product": "CCl.COCC=C=O", "barrier": 94.8, "error": 0.6, "type": "loss of chloromethane"}, {"product": "CCl.O=C1CCOC1", "barrier": 95.5, "error": 0.6, "type": "loss of chloromethane"}]}

---

{"reactant": "CCC[C@@H]1C[C@@H]2O[C@@H]2C1", "reactions_kcal_mol": [{"product": "CCC[C@@H]1C=C[C@H](O)C1", "barrier": 61.8, "error": 0.4}, {"product": "CCCC1CCC(=O)C1", "barrier": 65.3, "error": 2.0}]}

---

{"reactant": "CC1CC(O)=C1Cl", "reactions_kcal_mol": [{"product": "C=C(O)/C(Cl)=C/C", "barrier": 34.6, "error": 0.5, "type": "ring opening"}, {"product": "C[C@@H]1CC(=O)[C@H]1Cl", "barrier": 69.4, "error": 0.5}, {"product": "C[C@@H]1CC(=O)[C@@H]1Cl", "barrier": 69.6, "error": 0.5}, {"product": "CC(C)C(Cl)=C=O", "barrier": 77.7, "error": 0.6}, {"product": "C.OC1=C(Cl)C=C1", "barrier": 100.7, "error": 2.1, "type": "loss of methane"}]}

---

{"reactant": "C=NO[C@@H](C=N)[C@H](F)CO", "reactions_kcal_mol": [{"product": "O=NCN/C=C/C(F)CO", "barrier": 46.1, "error": 0.8, "type": "[3,3] sigmatropic shift"}, {"product": "C#N.N=C[C@H](O)[C@H](F)CO", "barrier": 58.5, "error": 0.7, "type": "loss of hydrogen cyanide"}, {"product": "N=C[C@@H]1ONCOC[C@H]1F", "barrier": 60.9, "error": 0.7}, {"product": "C=N.N=CC(=O)C(F)CO", "barrier": 61.3, "error": 0.7}, {"product": "CN=O.N=C/C=C(\\F)CO", "barrier": 62.9, "error": 0.7}]}

---

{"reactant": "C/C(CF)=C(\\Br)C=N", "reactions_kcal_mol": [{"product": "CC(=C\\F)/C(Br)=C\\N", "barrier": 29.8, "error": 0.6, "type": "[1,5] hydrogen shift"}, {"product": "C=C(CF)/C(Br)=C\\N", "barrier": 64.2, "error": 0.6, "type": "[1,5] hydrogen shift"}, {"product": "C=C(C)C(Br)=C=N.F", "barrier": 70.1, "error": 0.6, "type": "loss of hydrogen fluoride"}, {"product": "Br.CC(=C=C=N)CF", "barrier": 78.4, "error": 0.6, "type": "loss of hydrogen bromide"}]}

---

{"reactant": "ClCCNOCCl", "reactions_kcal_mol": [{"product": "N=CCCl.OCCl", "barrier": 58.5, "error": 0.5}, {"product": "NCCCl.O=CCl", "barrier": 66.5, "error": 0.5}, {"product": "C=O.NC(Cl)CCl", "barrier": 67.4, "error": 0.5, "type": "loss of formaldehyde"}, {"product": "C=CNOCCl.Cl", "barrier": 68.0, "error": 0.5, "type": "loss of hydrogen chloride"}, {"product": "ClCNCOCCl", "barrier": 86.1, "error": 0.5}]}

---

{"reactant": "Cc1n[nH]c(N=S)c1S", "reactions_kcal_mol": [{"product": "CC1=NN/C(=N/S)C1=S", "barrier": 3.8, "error": 2.1, "type": "[1,5] hydrogen shift"}, {"product": "Cc1[nH]nc(N=S)c1S", "barrier": 57.1, "error": 2.1, "type": "[1,5] hydrogen shift"}]}

---

{"reactant": "N[C@@H](O)[C@H]1C[C@](O)(Cl)O1", "reactions_kcal_mol": [{"product": "Cl.N[C@@H](O)[C@H]1CC(=O)O1", "barrier": 23.4, "error": 0.6, "type": "loss of hydrogen chloride"}, {"product": "N.O=C[C@H]1C[C@](O)(Cl)O1", "barrier": 47.3, "error": 0.6, "type": "loss of ammonia"}, {"product": "N[C@@H](O)[C@H](O)CC(=O)Cl", "barrier": 48.0, "error": 0.6}, {"product": "[Cl-].[NH2+]=CC(O)CC(=O)O", "barrier": 48.9, "error": 0.7, "type": "loss of chloride"}, {"product": "C=CC(N)O.O=C(O)Cl", "barrier": 51.0, "error": 0.6, "type": "retro-[2+2] cycloaddition"}, {"product": "C=C(O)Cl.NC(O)C=O", "barrier": 60.3, "error": 0.7, "type": "retro-[2+2] cycloaddition"}]}

---

{"reactant": "CB/C(C)=C/S.N=C=CCC=O", "reactions_kcal_mol": [{"product": "CB[C@@H](C)[C@H](S)[C@@H](C#N)CC=O", "barrier": 17.3, "error": 0.8, "type": "addition"}, {"product": "C=C(BC)C(S)OCCC=C=N", "barrier": 40.8, "error": 0.9, "type": "addition"}]}

---

{"reactant": "PCC#CC(OC=S)[SiH]1C=C1", "reactions_kcal_mol": [{"product": "O=CSC(=C=C[SiH]1C=C1)CP", "barrier": 29.5, "error": 0.8, "type": "[3,3] sigmatropic shift"}, {"product": "O=C=S.PCC=C=C[SiH]1C=C1", "barrier": 38.2, "error": 0.8}, {"product": "PCC1=CC=[SiH]/C1=C/OC=S", "barrier": 52.9, "error": 0.8}, {"product": "S=COC(/C=C1\\CP1)[SiH]1C=C1", "barrier": 65.5, "error": 2.1}]}